Lowest calculated barriers found (gas phase, electronic energies; products apart; machine-learned potential, ±3 kJ/mol)

# CN=C=COC1NN=C1OC
- CN=C=CO/C=C(/N=N)OC: Ea = 122 kJ/mol, ΔE 9 kJ/mol
- C/N=C\C=O.COC1=NN=C1: Ea = 209 kJ/mol, ΔE 73 kJ/mol
- C/N=C1\C(OC)=NN[C@@H]2O[C@H]12: Ea = 214 kJ/mol, ΔE -178 kJ/mol